Computed reactions and their energies (gas phase, no zero-point energy; reactants and products apart; ±0.6 kcal/mol)

Start: CBC.O/C=C/C(F)(F)F
  CB(C)C(CO)C(F)(F)F   ΔE -31 kcal/mol  (addition)
  CB(C)O/C=C/C(F)(F)F.[H][H]   ΔE -26 kcal/mol
  C.CBO/C=C/C(F)(F)F   ΔE -32 kcal/mol
  CB[C@H](O)[C@H](C)C(F)(F)F   ΔE -20 kcal/mol
  C.CB/C(O)=C\C(F)(F)F   ΔE -2 kcal/mol


Start: CBC.CP(C)/C=C/O
  CB(C)C(CO)P(C)C   ΔE -28 kcal/mol  (addition)
  CB(C)O/C=C/P(C)C.[H][H]   ΔE -28 kcal/mol
  CB[C@H]([C@@H](C)O)P(C)C   ΔE -20 kcal/mol
  CB(C)/C(=C\O)P(C)C.[H][H]   ΔE 0 kcal/mol
  C.CBCP(C)/C=C/O   ΔE -3 kcal/mol


Start: CBC.O/C=C/Cc1ccccc1
  CB(C)C(CO)Cc1ccccc1   ΔE -29 kcal/mol  (addition)


Start: CBC.O/C=C\CCO
  CB(C)C(CO)CCO   ΔE -26 kcal/mol  (addition)
  C.CB/C(=C/O)CCO   ΔE -6 kcal/mol
  C=CCO.C=[O+][BH-](C)C   ΔE +19 kcal/mol


Start: CBC.CS(=O)/C=C\O
  CB(C)C(CO)S(C)=O   ΔE -26 kcal/mol  (addition)
  C[BH-](C)/C(=C/O)[S+](C)O   ΔE +12 kcal/mol  (addition)


Start: CBC.O=[N+]([O-])/C=C\O
  CB(C)C(CO)[N+](=O)[O-]   ΔE -28 kcal/mol  (addition)
  C[B-]1(C)O[N+](=O)CC1O   ΔE -33 kcal/mol
  CB(C)O.O=C/C=[NH+]/[O-]   ΔE -65 kcal/mol


Start: CBC.O/C=C/CO
  CB(C)C(CO)CO   ΔE -28 kcal/mol  (addition)
  CB(C)C(O)CCO   ΔE -28 kcal/mol  (addition)
  CB(C)O/C=C/CO.[H][H]   ΔE -27 kcal/mol


Start: C#CC/C=C/O.CBC
  C#CCC(CO)B(C)C   ΔE -29 kcal/mol  (addition)
  CB/C(=C\C)C/C=C/O   ΔE -38 kcal/mol
  CB/C=C(/C)C/C=C/O   ΔE -42 kcal/mol